Computed activation energies (electronic energies, gas phase; relative to separate molecules; closed-shell steps only; from a machine-learned potential)

C/C=C\N=C/C.C=C(O)CP

| product | barrier (kJ/mol) | kind |
|---|---|---|
| C/C=C\N(CC)CC(=O)CP | 186 ± 3 | addition |

CN1COC(Br)SC1

| product | barrier (kJ/mol) | kind |
|---|---|---|
| CN(CBr)COC=S | 157 ± 3 |  |
| CN1COC(SBr)C1 | 303 ± 3 |  |
| CN1COC(S)(Br)C1 | 408 ± 9 |  |

NO[Si@@H]1CC[C@@H](P)S1

| product | barrier (kJ/mol) | kind |
|---|---|---|
| N[Si@@H]1OCC[C@@H](P)S1 | 204 ± 9 |  |
| [NH3+]O[Si-]1CCC(P)S1 | 229 ± 2 | [1,3] hydrogen shift |
| NO[SiH](S)CCC=P | 253 ± 2 |  |
| NO[SiH](S)C/C=C/P | 287 ± 2 |  |

NN1[SiH2]C1=O.OCC(=S)C=S

| product | barrier (kJ/mol) | kind |
|---|---|---|
| NN1C(=O)[SiH]1S/C(=C/S)CO | 66 ± 3 | addition |

COC(C)(N)COC(C)C

| product | barrier (kJ/mol) | kind |
|---|---|---|
| CC(=N)COC(C)C.CO | 227 ± 3 | loss of methanol |
| C=C(N)COC(C)C.CO | 236 ± 3 | loss of methanol |
| C/C(N)=C\OC(C)C.CO | 256 ± 3 | loss of methanol |
| C=CC.COC(C)(N)CO | 295 ± 3 | loss of propene |
| C=C(N)OC.COC(C)C | 471 ± 3 |  |

CN1CC(=O)CC1(O)ON

| product | barrier (kJ/mol) | kind |
|---|---|---|
| CNCC(=O)CC(=O)ON | 159 ± 3 |  |
| CN1CC(=O)C=C1ON.O | 172 ± 3 | loss of water |
| C=C(O)N(C)CC(=O)[NH2+][O-] | 211 ± 3 |  |
| CN(C)C(O)(C=C=O)ON | 384 ± 3 |  |

O=C1OC=CC(Cl)C1=O

| product | barrier (kJ/mol) | kind |
|---|---|---|
| O=C/C=C\C(=O)C(=O)Cl | 143 ± 3 |  |
| O=C1OC=CC1Cl.[C-]#[O+] | 180 ± 3 | loss of carbon monoxide |
| O=C/C=C(/Cl)C(=O)C=O | 277 ± 3 |  |
| O=c1occc(Cl)c1O | 297 ± 3 | [1,3] hydrogen shift |

CSC(N)(NO)C(C)(C)ON

| product | barrier (kJ/mol) | kind |
|---|---|---|
| CC(C)(ON)/C(N)=N\O.CS | 173 ± 3 | loss of methanethiol |
| CSNC(N)(O)C(C)(C)ON | 191 ± 4 |  |
| CSC(N)(O)NC(C)(C)ON | 247 ± 3 |  |
| C=C(C)C(N)(NO)SC.NO | 264 ± 3 |  |